Calculated reactions, lowest barriers found (gas phase, electronic energies; products apart; closed-shell steps only)

# CC(C)C1(Cl)OC=CCO1
- C=CC=O.CC(C)C(=O)Cl: barrier 34 ± 1 kcal/mol; ΔE 7 ± 1 kcal/mol


# OCCC1N=CCN1
- N=CC/N=C/CCO: barrier 66 ± 1 kcal/mol; ΔE 12 ± 1 kcal/mol
- N=CC/N=C\CCO: barrier 67 ± 1 kcal/mol; ΔE 17 ± 1 kcal/mol
- CCO.c1c[nH]cn1: barrier 71 ± 1 kcal/mol; ΔE -2 ± 1 kcal/mol
- [C-]#[N+]C(CCO)NC: barrier 74 ± 1 kcal/mol; ΔE 19 ± 1 kcal/mol
- CNC1CCOC=N1: barrier 97 ± 1 kcal/mol; ΔE 0 ± 1 kcal/mol
- C=O.CC1N=CCN1: barrier 98 ± 1 kcal/mol; ΔE 21 ± 1 kcal/mol


# NCC1OCCCP1O
- NC/C=[P+](/[O-])CCCO: barrier 49 ± 1 kcal/mol; ΔE 13 ± 1 kcal/mol
- C=CCOC(CN)PO: barrier 62 ± 1 kcal/mol; ΔE 27 ± 1 kcal/mol
- C=C1OCCCP1O.N: barrier 67 ± 1 kcal/mol; ΔE 14 ± 1 kcal/mol
- N/C=C/P(O)CCCO: barrier 75 ± 1 kcal/mol; ΔE 7 ± 1 kcal/mol
- NCCOCCCP=O: barrier 76 ± 1 kcal/mol; ΔE 13 ± 1 kcal/mol
- C=CCP(O)C(O)CN: barrier 79 ± 1 kcal/mol; ΔE 12 ± 1 kcal/mol


# CCOC(CC)OC
- C=C.CCC(O)OC: barrier 71 ± 1 kcal/mol; ΔE 16 ± 1 kcal/mol
- CC=O.CCCOC: barrier 86 ± 1 kcal/mol; ΔE 11 ± 1 kcal/mol
- C.CCOC(=O)CC: barrier 98 ± 1 kcal/mol; ΔE -21 ± 1 kcal/mol
- CCCC(O)OCC: barrier 110 ± 2 kcal/mol; ΔE -12 ± 1 kcal/mol